Isomers by computed energy, eV (gas phase, no zero-point energy; best shapes found)

CC/C([SiH3])=C/C=N < CCC([SiH3])=C=CN < CCC1=C(CN)[SiH2]1 < CCC(=[SiH2])/[C-]=C\[NH3+]
0.00, 0.67 ± 0.02, 0.78 ± 0.02, 3.30 ± 0.02

---

CO[C@H]1C(=O)N[C@@H]1c1ccncc1 < COC1O/C1=N/Cc1ccncc1 < CO/C=C1\NC=C2C=CN=CC2O1
0.00, 1.51 ± 0.04, 1.66 ± 0.04

---

CC12CC=C1CCCC2 < C=CC(C=C)=C(C)CC < C=CC1=CCC1(C)CC
0.00, 0.48 ± 0.02, 0.62 ± 0.02

---

O=C1CC(Cl)N1 < N=CCC(=O)Cl < OC1=NC(Cl)C1
0.00, 0.11 ± 0.02, 0.69 ± 0.02

---

C=CC(C)(CCl)/C(N=C)=N/S < C=C1[SH+]N=C([N-]C)C1(C)CCl < C=CC(C)(CCl)/C(N=S)=N/C
0.00, 0.56 ± 0.09, 0.81 ± 0.09

---

CC(=C=NSN)/C=N/P < CC1=CN(P)/C1=N/SN < CC1=C(/N=[S+]/N)N([PH-])C1 < CC1=CN=C1N(P)SN < CC1=CN([PH-])C1/N=[S+]/N
0.00, 0.22 ± 0.03, 1.13 ± 0.09, 1.22 ± 0.03, 1.62 ± 0.09

---

O=C1N[C@H](CCl)[C@H]1C(F)(F)F < OC1=N[C@H](CCl)[C@H]1C(F)(F)F < NC(CCl)C(=C=O)C(F)(F)F < OC1=C(C(F)(F)F)C(CCl)N1
0.00, 0.65 ± 0.03, 0.74 ± 0.03, 1.18 ± 0.03

---

CNC(=O)C=S < O=CNCC=S < O=C1NCC1S < NCC1SC1=O < NCC(S)=C=O < OC1=NCC1S < OC1=C(S)CN1 < OC1=[NH+]CC1[S-]
0.00, 0.09 ± 0.02, 0.14 ± 0.02, 0.62 ± 0.02, 0.74 ± 0.02, 0.81 ± 0.02, 1.29 ± 0.02, 1.55 ± 0.02

---

CC(N=C=O)c1ccc(C(F)(F)F)cc1 < O=C1CC(c2ccc(C(F)(F)F)cc2)N1 < OC1=NC(c2ccc(C(F)(F)F)cc2)C1
0.00, 0.32 ± 0.05, 0.98 ± 0.05

---

C=C=CC(=O)N/C=C/F < C#C[C@H]1C(=O)N[C@H]1CF < O=C1C=C=CC(CF)N1 < C#C[C@H]1C(O)=N[C@H]1CF
0.00, 0.19 ± 0.03, 0.51 ± 0.03, 0.82 ± 0.03